Calculated reaction energies (gas phase, no zero-point energy; products in contact)

NN[C@]1(F)C[C@]1(Cl)OON

| product | reaction energy (kcal/mol) |
|---|---|
| N/[NH+]=C(/F)CC(=O)Cl.N[O-] | -23.0 ± 2.1 |
| CC(Cl)(OON)/C(F)=N/N | -24.9 ± 0.7 |